Calculated relative energies of isomers, eV (gas phase, no zero-point energy; best shapes found; ±0.02 eV)

O=CC(c1ccccc1)C1CC1  0.00
C=C(C)/C=C/Oc1ccccc1  0.15
C=C/C=C\COc1ccccc1  0.39
C(=C\C1CC1)/Oc1ccccc1  0.70
C1=C[C@@]23C=C[C@@H]1[C@H](C1CC1)[C@H]2O3  4.02